Lowest calculated barriers found (gas phase, no zero-point energy; products apart; ±2 kJ/mol)

Reactant: C[C@@H]1CC[C@@H](PN)N1
Product: C[C@@H]1CC[C@@H]([P-]N)[NH2+]1
Reaction energy: 162 kJ/mol
Barrier: 192 kJ/mol

Reactant: C[C@@H]1CC[C@@H](PN)N1
Product: CC1CC=CN1.NP
Reaction energy: 109 kJ/mol
Barrier: 243 kJ/mol

Reactant: C[C@@H]1CC[C@@H](PN)N1
Product: C=CCCC(N)PN
Reaction energy: 64 kJ/mol
Barrier: 296 kJ/mol

Reactant: C[C@@H]1CC[C@@H](PN)N1
Product: C/C=N\C(CC)PN
Reaction energy: 53 kJ/mol
Barrier: 452 kJ/mol